Isomers by computed energy, kJ/mol (gas phase, no zero-point energy; best shapes found; ±3 kJ/mol)

C=C=CC1=NCCCS1 < C=C/C=C1/SCC2CN12 < C=C=C=C1NCCCS1 < C=C=C/C(S)=N/CC=C
0, 20, 73, 90